Reactions found by calculation (gas phase, electronic energies; products apart; closed-shell steps only)

N#CCCC(/C=C(/c1ccc(F)cc1)[OH:2])=[O:1] → N#CCC/C(=C/C(c1ccc(F)cc1)=[O:2])[OH:1] ([1,5] hydrogen shift): broken O2-H3; formed O1-H3; reaction energy 0.4 ± 1.1 kcal/mol   barrier 3.9 ± 1.1 kcal/mol

N#CCCC(=O)/C=[C:1](\[OH:2])[c:3]1ccc(F)cc1 → Fc1cc[cH:3]cc1.N#CCCC(=O)C=[C:1]=[O:2] (fragmentation): broken C1-C3, O2-H4; formed C3-H4; reaction energy 28.7 ± 1.1 kcal/mol   barrier 87.3 ± 1.2 kcal/mol

C/C=C/[CH:1]1[CH2:2][NH:3][O:4]1 → C/C=C/[CH:1]=[O:4].[CH2:2]=[NH:3] (retro-[2+2] cycloaddition): broken C1-C2, N3-O4; reaction energy -33.1 ± 0.5 kcal/mol   barrier 37.9 ± 2.1 kcal/mol

CC1=C(N)[CH:2](O)C[C:1](C)=C1 → CC1=C[CH:1](C)C[C:2](O)=C1N ([1,5] hydrogen shift): broken C2-H3; formed C1-H3; reaction energy -0.7 ± 0.7 kcal/mol   barrier 44.6 ± 0.7 kcal/mol

CC1=C[C:1](C)=[C:2](N)C([OH:3])C1 → CC1=C[C@H:1](C)[C@:2]2(N)[C@H](C1)[O:3]2 (rearrangement): broken O3-H4; formed C1-H4, C2-O3; reaction energy 12.5 ± 0.7 kcal/mol   barrier 53.6 ± 0.7 kcal/mol

CC1=C(N)[CH:2]([OH:3])[CH2:4]C(C)=[CH:1]1 → CC([CH2:1]/C(C)=C(/N)[CH:2]=[O:3])=[CH2:4] (rearrangement): broken C2-C4, O3-H5; formed C1-H5; reaction energy 12.3 ± 0.7 kcal/mol   barrier 68.7 ± 0.7 kcal/mol

CC1=CC(C)=C(N)[CH:1]([OH:2])[CH2:3]1 → CC(=C/C(C)=C(/N)[CH:1]=[O:2])[CH3:3] (rearrangement): broken C1-C3, O2-H4; formed C3-H4; reaction energy 8.2 ± 0.7 kcal/mol   barrier 88.8 ± 0.7 kcal/mol

CCC1/C(=[CH:4]/OC)[CH2:3][CH2:2][CH2:1]1 → CCC(C(=[CH2:3])[CH2:4]OC)[CH:1]=[CH2:2] (rearrangement): broken C1-H5, C2-C3; formed C4-H5; reaction energy 20.3 ± 0.4 kcal/mol   barrier 84.8 ± 2.0 kcal/mol

CC[CH:1]1/C(=[CH:4]/OC)C[CH2:3][CH2:2]1 → CC/[CH:1]=C(\C[CH:3]=[CH2:2])[CH2:4]OC (rearrangement): broken C1-C2, C3-H5; formed C4-H5; reaction energy 19.6 ± 0.4 kcal/mol   barrier 86.9 ± 2.0 kcal/mol

CCC1CCC/C1=[CH:1]\[O:2][CH3:3] → CCC1CCCC1=[CH2:1].[O:2]=[CH2:3] (loss of formaldehyde): broken C1-O2, C3-H4; formed C1-H4; reaction energy 11.5 ± 0.4 kcal/mol   barrier 104.2 ± 0.4 kcal/mol